Computed barriers for different R in [R]CC(N)C=O ([1,3] hydrogen shift) (gas phase, electronic energies; closed-shell steps only; lowest routes found; machine-learned potential, ±0.019 eV)

R = silyl: NC(C=O)C[SiH3] → N/C(=C/O)C[SiH3]

barrier, eV
NC(C=O)CC(F)F → N/C(=C/O)CC(F)F: 3.25
NC(C=O)C[SiH3] → N/C(=C/O)C[SiH3]: 3.23
CC(N)C=O → C/C(N)=C\O: 3.16
NC(C=O)CBr → N/C(=C/O)CBr: 3.09
CCCC(N)C=O → CCC/C(N)=C\O: 3.13